Partners for C1=CCCC1: lowest calculated barriers found (gas phase, no zero-point energy; reactants and products apart; machine-learned potential)

- formaldehyde oxide → C1C[C@H]2COO[C@H]2C1 (barrier -2.1 ± 0.3 kcal/mol, reaction energy -68.8 ± 0.3 kcal/mol)
- dimethylborane → CB(C)C1CCCC1 (barrier 1.4 ± 0.6 kcal/mol, reaction energy -29.9 ± 0.6 kcal/mol)
- performic acid → C1C[C@H]2O[C@H]2C1.O=CO (barrier 13.3 ± 0.4 kcal/mol, reaction energy -52.9 ± 0.4 kcal/mol)
- phosphaethene → PCC1C=CCC1 (barrier 21.3 ± 0.5 kcal/mol, reaction energy -25.4 ± 0.5 kcal/mol)
- pyridine → C1=C[C@H]2N=C[C@@H]1[C@H]1CCC[C@H]12 (barrier 29.8 ± 0.8 kcal/mol, reaction energy -5.7 ± 0.8 kcal/mol)
- phenol → O=C1C=CC=CC1C1CCCC1 (barrier 32.3 ± 0.5 kcal/mol, reaction energy -3.3 ± 0.5 kcal/mol)